Loss of formaldehyde: 12 computed examples (gas phase, electronic energies; products apart; closed-shell steps only; machine-learned potential)

reaction energy, barrier in eV
OCC1C(F)=CN1S>>C=O.FC1=CN(S)C1  1.00 ± 0.02  2.36 ± 0.03
C=C[C@H](N)[C@](O)(C=O)C(C)C>>C=C/C(N)=C(\O)C(C)C.C=O  1.11 ± 0.03  2.62 ± 0.03
COC1(C)NS1>>C=O.CC(=N)S  -0.18 ± 0.02  2.66 ± 0.02
C#C/C(=C\C)N(S)OC>>C#C/C(CC)=N\S.C=O  -1.26 ± 0.03  1.08 ± 0.03
C=C=C=C(O)CO>>C=CC#CO.C=O  1.01 ± 0.01  2.18 ± 0.01
C/N=C\C#CC(=O)OC>>C/N=C\C=C=C=O.C=O  1.45 ± 0.03  2.59 ± 0.03
C=C1C[C@](F)(OCN)C[C@H]1F>>C=C1C[C@@](N)(F)C[C@H]1F.C=O  0.67 ± 0.03  3.74 ± 0.03
OCCC1=C[C@H]2C=CC[C@@H]1C2>>C=C1C[C@H]2C=CC[C@@H]1C2.C=O  0.79 ± 0.02  1.82 ± 0.02
C=N[C@]1(C)CC[C@@H](C)CO1>>C=O.CC1=NCC(C)CC1  0.50 ± 0.03  4.19 ± 0.03
CC(C)(CO)C/C(=C/F)CS>>C=O.CC(C)C/C(=C/F)CS  0.85 ± 0.03  4.08 ± 0.03
C#C/C(CCO)=C(\C)CC>>C#CC(=C)C(C)CC.C=O  1.03 ± 0.02  2.14 ± 0.02
OCC/C(O)=N\CO>>C=C(O)NCO.C=O  1.30 ± 0.02  1.83 ± 0.02